Calculated reactions, lowest barriers found (electronic energies, gas phase; reactants and products apart; closed-shell steps only)

reaction, reaction energy, barrier (kcal/mol)
C=NC/C(OC)=C(/C)SCC>>C=C.C=NCC(OC)C(C)=S,25.4 ± 0.8,48.9 ± 0.8
B[C@@H]1C[C@H]1C1CC1>>B[C@@H]1C[C@H]1C(=C)C,-9.5 ± 0.5,70.7 ± 2.1
B[C@@H]1C[C@H]1C1CC1>>B/C=C\CC1CC1,-4.1 ± 0.5,71.6 ± 2.1
B[C@@H]1C[C@H]1C1CC1>>B/C(C)=C\C1CC1,-7.3 ± 0.5,75.3 ± 2.1
BC(C)=C=N.NC(O)(O)PO>>B/C(C)=C(\N)OC(N)(O)PO,-22.6 ± 0.8,40.8 ± 0.8
O=C=CN1CS1>>O=C/C=N\C=S,-24.5 ± 0.4,22.3 ± 2.1
O=C=CN1CS1>>[O+]#C/C=N/C[S-],16.9 ± 2.0,23.9 ± 2.1
O=C=CN1CS1>>O=C=C/N=C/S,-23.8 ± 0.4,28.2 ± 2.0
O=C=CN1CS1>>O=C=CNC=S,-29.2 ± 0.4,37.7 ± 0.4
O=C=CN1CS1>>C=[S+][N-]C=C=O,7.4 ± 0.4,40.8 ± 2.0
C=C(C)OC(N)F>>C=C(C)OC=N.F,12.3 ± 0.5,36.9 ± 0.5
C=C(C)OC(N)F>>CC(C)=O.N=CF,3.5 ± 0.5,38.8 ± 0.5
C=C(C)OC(N)F>>C=C(C)O.N=CF,14.5 ± 0.5,54.9 ± 0.5
C=C(C)OC(N)F>>C#CC.NC(O)F,28.1 ± 0.5,81.9 ± 0.5
C=C(C)OC(N)F>>C[C@@H]1CN[C@H](F)O1,-11.4 ± 0.5,84.7 ± 0.6
CCC1(C)[BH2-][NH2+]1>>CCC(C)BN,-34.6 ± 0.4,40.9 ± 0.4
CCC1(C)[BH2-][NH2+]1>>[BH3-]/[NH+]=C(/C)CC,0.7 ± 0.4,48.2 ± 0.4
CCC1(C)[BH2-][NH2+]1>>B[NH2+]C(C)C[CH2-],77.6 ± 2.0,97.4 ± 0.6
O=CC1CC(=O)O1>>C=CC=O.O=C=O,-17.2 ± 0.3,41.9 ± 0.3
O=CC1CC(=O)O1>>C=C=O.O=CC=O,32.1 ± 0.3,57.2 ± 0.3
O=CC1CC(=O)O1>>O=C1C/C(=C\O)O1,10.9 ± 0.3,72.6 ± 0.3
CNOC1=C2[C@@H](C1)[C@H]2OC>>CN[C@]12C(=O)C[C@H]1[C@H]2OC,-89.3 ± 0.7,21.0 ± 2.1
CNOC1=C2[C@@H](C1)[C@H]2OC>>CNOC1=C=CC=C1.CO,13.0 ± 2.1,54.9 ± 0.7